[1,4] hydrogen shift, calculated (gas phase, electronic energies; closed-shell steps only; machine-learned potential)

reaction energy in eV
- C[C@H](CC#N)[C@@H]1C[C@H](N)N1 → C[C@H]([CH-]C#N)[C@@H]1C[C@H](N)[NH2+]1: +1.96 ± 0.03
- CC(C#CS)SS → CC(C=C=[SH+])S[S-]: +1.17 ± 0.09
- CP/C(CF)=N/N → CP/C(=C\F)[N-][NH3+]: +1.85 ± 0.02
- BCC(C)C(=C=C)N[SiH3] → BCC(C)[C-](C=C)[NH+]=[SiH2]: +0.80 ± 0.03
- C=C1C=C(C#CC)SN1 → C=C1CC(C#CC)=S=N1: +0.70 ± 0.03
- CC(CC#N)C(S)=C=NCN → CC(CC#N)C([S-])=C=[NH+]CN: +0.53 ± 0.03